Calculated reactions, lowest barriers found (electronic energies, gas phase; reactants and products apart; closed-shell steps only; ±0.03 eV)

**OC[C@H]1CCC=C[C@H]1Br**
- Br.OCC1C=CC=CC1: energy change 0.94 eV; Ea = 1.84 eV  (loss of hydrogen bromide)
- Br[C@H]1[C@@H]2CCC[C@H]1OC2: energy change -0.25 eV; Ea = 2.78 eV
- C=C1CCC=CC1Br.O: energy change 0.51 eV; Ea = 3.06 eV  (loss of water)
- OC/C=C/CC/C=C/Br: energy change 1.18 eV; Ea = 4.07 eV
- C=CCC(Br)C(=C)CO: energy change 1.07 eV; Ea = 4.09 eV
- BrC1C=CCCC1.C=O: energy change 0.90 eV; Ea = 4.20 eV  (loss of formaldehyde)
**C=NP(C)CC.CCC(N)P**
- CCP(C)NCCCC(N)P: energy change -0.93 eV; Ea = 3.49 eV  (addition)